Computed reactions, easiest found (electronic energies, gas phase; reactants and products apart; closed-shell steps only)

reaction, barrier, reaction energy (kcal/mol)
CCC1=C(Br)ON1.CSC(N)C#N >> CCC1=NO[C@@]1(Br)C(=N)[C@H](N)SC  20.5 ± 0.9  -26.7 ± 0.9
CCC1=C(Br)ON1.CSC(N)C#N >> CCC1=NO[C@@]1(Br)/N=C/[C@H](N)SC  35.6 ± 0.9  -24.3 ± 0.9
N[C@@]1(CF)CS[C@H]1F >> FC[C@@]1([C@H](F)[S-])C[NH2+]1  56.9 ± 0.6  42.1 ± 0.6
N[C@@]1(CF)CS[C@H]1F >> C=C(N)CF.FC=S  62.2 ± 2.1  23.0 ± 0.6
N[C@@]1(CF)CS[C@H]1F >> F.N=C1CCSC1F  62.6 ± 0.6  -3.8 ± 0.6
N[C@@]1(CF)CS[C@H]1F >> C=S.N/C(=C\F)CF  69.5 ± 0.6  31.8 ± 0.6
N[C@@]1(CF)CS[C@H]1F >> [NH3+][C@@]1([CH-]F)CS[C@H]1F  74.9 ± 0.6  69.4 ± 0.6
N=C=C=NO >> N#CC(=N)O  28.2 ± 0.4  -79.7 ± 0.3
N=C=C=NO >> N#CC#N.O  37.4 ± 0.4  -65.8 ± 0.3
N=C=C=NO >> N=C=CN=O  39.1 ± 0.4  -9.9 ± 0.4
C=CC(N)=S.S=CC1=CS1 >> C=CC(=[NH2+])SC1S/C1=C\[S-]  -2.5 ± 0.7  -9.4 ± 2.1
C=CC(N)=S.S=CC1=CS1 >> NC1=CC[C@@]2(C=S)S[C@H]2S1  1.2 ± 0.7  -55.0 ± 0.7
C=CC(N)=S.S=CC1=CS1 >> NC1=CC[C@@H]2S[C@]2(C=S)S1  1.9 ± 0.7  -55.2 ± 0.7
C[C@](N)(C#C[C@](C)(O)Cl)ON >> CC(=O)C#CC(C)(N)ON.Cl  35.0 ± 0.8  8.3 ± 0.8
CCCC(N)(Br)OC >> Br.CC/C=C(/N)OC  21.7 ± 0.6  24.4 ± 0.6
CCCC(N)(Br)OC >> CCCC(=N)Br.CO  64.5 ± 0.6  16.2 ± 0.6
CCCC(N)(Br)OC >> CC/C=C(\N)Br.CO  71.5 ± 0.6  25.4 ± 0.6
CCCC(N)(Br)OC >> CC/C=C(/N)Br.CO  71.6 ± 0.6  25.2 ± 0.6